Computed reactions and their energies (electronic energies, gas phase; relative to separate molecules; products apart, ions in contact; closed-shell steps only)

product, reaction energy (kJ/mol)

CS/C(C)=C(/Cl)C#N
CN=C=C(Cl)C(C)=S	92 ± 2  ([1,5] shift of a group)
C/C=C(\Cl)C#N.C=S	113 ± 2


C=[NH+][O-].O=C(Cl)CS
CN[O-].O=C(Cl)C=[SH+]	84 ± 9  (hydrogen transfer between molecules)
O=C(Cl)CONCS	-57 ± 2


CNSC1=C(NO)C1Cl
CNSC1=CC/1=N/O.Cl	37 ± 3  (loss of hydrogen chloride)
CN.O/N=C1\C(=S)C1Cl	44 ± 3  (loss of methylamine)
C=N.ON[C@@H]1C(=S)[C@H]1Cl	41 ± 3
CNS[C@]12[C@H](Cl)[C@H]1N2O	33 ± 3


CC1CNNC(N=O)=N1
C/C=N\C(=N)N=O.C=N	82 ± 3  (retro-[4+2] cycloaddition)
CC1=N/C(=N/O)NNC1	-74 ± 3  ([1,5] hydrogen shift)
CC(C=N)NC(=N)N=O	-69 ± 3
CC1=N/C(=N/[O-])N[NH2+]C1	137 ± 3  (hydrogen shift)